Calculated reactions, lowest barriers found (electronic energies, gas phase)

Reactant: C/C=C\OC=C(C)C
Product: C=C[C@H]1O[C@H]1C(C)C
Barrier: 2.21 ± 0.02 eV
Reaction energy: 0.28 ± 0.01 eV

Reactant: C/C=C\OC=C(C)C
Product: C/C=C\C(C)(C)C=O
Barrier: 3.25 ± 0.09 eV
Reaction energy: -0.56 ± 0.01 eV